Calculated reaction energies (gas phase, no zero-point energy; products apart; closed-shell steps only; from a machine-learned potential, ±0.8 kcal/mol)

Reactions of CC(C)(C)C/N=C/CN

| product | reaction energy (kcal/mol) |
|---|---|
| C=C(C)C.C=NCCN | +28 |

---

Reactions of CC(=O)CC/N=C/c1ccco1

| product | reaction energy (kcal/mol) |
|---|---|
| C.O=C=CC/N=C/c1ccco1 | +28 |

---

Reactions of Fc1ccc(C/N=C/CCl)cc1

| product | reaction energy (kcal/mol) |
|---|---|
| FC1=CCC2(C=C1)CN2/C=C/Cl | +48 |
| C=N/C=C/Cl.Fc1ccccc1 | +25 |
| FC1=CC/C(=C/N=C/CCl)C=C1 | +25 |
| FC1C=CC(=C/N=C/CCl)C=C1 | +22 |

---

Reactions of COc1ccc(C/N=C\[SiH3])cc1

| product | reaction energy (kcal/mol) |
|---|---|
| COC1=C[C@@H]2[C@H](C=C1)C=N[C@@H]2[SiH3] | +8 |

---

Reactions of C=NCC#CC

| product | reaction energy (kcal/mol) |
|---|---|
| C#N.C=C=CC | +3 |
| C=C=C1CN1C | +26 |
| C1#CCNCC1 | +21 |
| CC1=CC=NC1 | -40 |
| C=NC1C=C1C | +15 |
| C=C=C=CN=C.[H][H] | +44 |

---

Reactions of CC(=O)C/N=C/Cc1ccccc1

| product | reaction energy (kcal/mol) |
|---|---|
| C[C@@H]1C=N[C@H](Cc2ccccc2)O1 | -3 |
| C/C(O)=C\N=C\Cc1ccccc1 | +5 |